Calculated relative energies of isomers, kcal/mol (gas phase, electronic energies; best shapes found; ±0.6 kcal/mol)

N#C[C@H]1C[C@@H]1/C=C\OC(F)(F)F  0.0
N#C[C@H]1C[C@@H]1/C=C/OC(F)(F)F  1.1
N#CCCC=C=COC(F)(F)F  9.8
C=C=N/C(C=C)=C/OC(F)(F)F  22.8

---

CC=C=COc1ccccc1  0.0
C#C[C@H](C)[C@H]1C=CC=CC1=O  7.0
C/C=C1/[C@@H]2C=C[C@]3(C=C2)O[C@H]13  61.0

---

F/C=C/C=C/C(F)(F)F  0.0
C#CC(F)CC(F)(F)F  16.9
FC=C=CCC(F)(F)F  17.2
FC=C=CC(F)(F)CF  33.2

---

CC(C)OC1[BH2-][NH2+]1  0.0
BC(C)(C)OCN  13.3
[BH3-]C/C(C)=[O+]\CN  21.5
[BH3-]C(C)(C)OC=[NH2+]  22.8

---

C/C=C(\C=C(\C)P)C(C)Cl  0.0
CC/C(=C/C(C)=P)C(C)Cl  0.6
CC/C(=C\C(C)=P)C(C)Cl  0.8

---

C#C/C=C\C(=C)[Si](C)(C)C  0.0
C#CC=C=CC[Si](C)(C)C  12.2
C=C1C=C1/C=C\[Si](C)(C)C  18.3